Addition: 15 computed examples (gas phase, electronic energies; relative to separate molecules; closed-shell steps only; machine-learned potential)

(barrier, reaction energy; kJ/mol)
- C/C=C(/C)SN.C=NCNC → CCC(C)(C/N=C/NC)SN: 129 ± 3, -155 ± 3
- N#CCC1=CC1.[CH2-][S+](C)C → C[S+](C)CC1(CC#N)[CH-]C1: 57 ± 3, -62 ± 3
- CC#COBr.CC1SSC1=S → C=C=C(OBr)S[C@H]1SS[C@@H]1C: 112 ± 3, -73 ± 3
- CCCC1C=N1.NC(=O)O → CCCC1=CN1C(N)(O)O: 244 ± 3, 142 ± 3
- N#CCC(N)O.OC1CC1=S → N=C(C[C@H](N)O)SC1=C[C@H]1O: 146 ± 3, -4 ± 3
- COC(C)C=O.O=NCC#CO → CO[C@H](C)[C@@H](O)C(O)=C=CN=O: 124 ± 4, -131 ± 4
- C=C/C=C/CO.C[C@H]1S[C@@]1(C)O → C/C=C\[C@H](CO)C[C@H]1S[C@@]1(C)O: 225 ± 9, -88 ± 4
- CNC(C)PC.N=C=C(Cl)CO → CP[C@H](C)NC[C@@](Cl)(C=N)CO: 139 ± 4, -158 ± 4
- C=C(C)OPC.C=C1CNP1 → C=C(CC1(C)CNP1)OPC: 150 ± 3, -110 ± 3
- C=C1CPC1=S.O=C(Cl)C1BO1 → O=C(Cl)[C@H]1OB1C[C@H]1CPC1=S: 65 ± 4, -150 ± 4
- C=CS/C=C\S.OC1(Br)CO1 → C=CS[C@H](CS)O[C@]1(Br)CO1: 177 ± 3, -56 ± 3
- CC(C)(Cl)C=N.N=c1cc[nH]s1 → CC(C)(Cl)C(N)NC1=C=CNS1: 153 ± 4, 53 ± 4
- CN1[PH]2=CC12CN.CNCSN=O → CNCSN(O)NCC12C=[PH]1N2C: 191 ± 4, 43 ± 4
- C=C(N)P(C)C.NC#CPO → CP(C)C(N)CC(N)=C=PO: 95 ± 3, -135 ± 3
- CC(=O)NPO.CCN(S)C#N → CCN(S)/C=N/P(O)NC(C)=O: 198 ± 4, -139 ± 4